Calculated reactions, lowest barriers found (electronic energies, gas phase; reactants and products apart; closed-shell steps only; machine-learned potential)

{
  "reactant": "C=C1C[C@@H]2C[C@H]12.NPCSC=O",
  "reactions_kcal_mol": [
    {
      "product": "C[C@@]1(C(=O)SCPN)C[C@@H]2C[C@@H]21",
      "barrier": 63.0,
      "reaction_energy": -33.0,
      "error": 0.9,
      "type": "addition"
    },
    {
      "product": "O=CSCPNC[C@H]1C[C@@H]2C[C@@H]21",
      "barrier": 69.1,
      "reaction_energy": -17.1,
      "error": 0.8,
      "type": "addition"
    },
    {
      "product": "C[C@]1(P(N)CSC=O)C[C@@H]2C[C@@H]21",
      "barrier": 70.7,
      "reaction_energy": -28.7,
      "error": 0.8,
      "type": "addition"
    }
  ]
}

{
  "reactant": "CN(C)C1CC1.OB1CC=CO1",
  "reactions_kcal_mol": [
    {
      "product": "CN(CC1CCB(O)O1)C1CC1",
      "barrier": 94.8,
      "reaction_energy": -24.5,
      "error": 1.0,
      "type": "addition"
    },
    {
      "product": "CN(C)[C@@H]1C[C@@H]1[C@@H]1COB(O)C1",
      "barrier": 101.8,
      "reaction_energy": -22.9,
      "error": 0.9,
      "type": "addition"
    }
  ]
}

{
  "reactant": "CC(S)P(C)C",
  "reactions_kcal_mol": [
    {
      "product": "C=CP(C)C.S",
      "barrier": 61.0,
      "reaction_energy": 22.6,
      "error": 0.5,
      "type": "loss of hydrogen sulfide"
    },
    {
      "product": "CC(C)P(C)S",
      "barrier": 70.3,
      "reaction_energy": -11.2,
      "error": 0.4
    },
    {
      "product": "CP(C)CCS",
      "barrier": 92.6,
      "reaction_energy": 1.7,
      "error": 0.4
    },
    {
      "product": "C/C=P/C.CS",
      "barrier": 102.8,
      "reaction_energy": 29.4,
      "error": 2.0,
      "type": "loss of methanethiol"
    }
  ]
}